Hydrogen shift: 10 computed examples (electronic energies, gas phase; closed-shell steps only; from a machine-learned potential)

(reaction energy, barrier; kcal/mol)
CSC1CCCN1>>CSC1C[CH-]C[NH2+]1  74 ± 1  80 ± 1
C[C@H]1CN[C@H](C)C1=N>>CC1=C([NH-])C(C)[NH2+]C1  46 ± 1  61 ± 1
C=C1CCSCN1>>C=C1[CH-]CSC[NH2+]1  59 ± 1  81 ± 1
C1=CNC[SiH2]C1>>C1=[NH+]C[SiH-]CC1  41 ± 1  64 ± 1
NB1NNC(F)C(=S)N1S>>NB1[NH2+]NC(F)=C([S-])N1S  56 ± 1  68 ± 1
O=C1CCC2C=C1CNS2>>[O-]C1=C2CN=[S+]C(CC1)C2  12 ± 2  62 ± 2
FC1=CNCN1>>FC1=C[NH2+]C[N-]1  24 ± 1  57 ± 1
CC1=C(N)CSC(C)C1=O>>CC1=C([O-])C(C)C(=[NH2+])CS1  38 ± 1  74 ± 1
C=C1CS[C@H](C)[C@@H](C)S1>>C=C1[CH-]SC(C)C(C)[SH+]1  74 ± 1  80 ± 1
FC1=CNCN1>>FC1=[NH+][CH-]NC1  31 ± 1  67 ± 1